Computed reactions and their energies (gas phase, no zero-point energy; reactants and products apart; closed-shell steps only; ±0.019 eV)

CPC(C)CN.SC1N=N1

| product | reaction energy (eV) | kind |
|---|---|---|
| CP[C@@H](C)CNN1N[C@@H]1S | 0.21 | addition |


C=C=C1CC=C[C@@H]1[C@@H](C)O

| product | reaction energy (eV) | kind |
|---|---|---|
| C=CC1=CC=CC1.CC=O | -0.15 | loss of acetaldehyde |
| C=C=C1CC=C/C1=C\C.O | 0.33 | loss of water |
| C=C=C1CC=CC1C=C.O | 0.73 | loss of water |
| C=C=C1CC=CC1.CC=O | 0.72 | loss of acetaldehyde |
| C.C=C=C1CC=CC1C=O | 0.58 | loss of methane |


C[C@@H]1CN(C)[C@@H](C)N1C

| product | reaction energy (eV) | kind |
|---|---|---|
| C[C-]1C[NH+](C)C(C)N1C | 3.06 | hydrogen shift |
| [CH2-][NH+]1CC(C)N(C)C1C | 2.38 | [1,2] hydrogen shift |
| C=C(C)N(C)C(C)NC | 0.44 |  |